Computed reactions, easiest found (gas phase, electronic energies; reactants and products apart; ±3 kJ/mol)

**CN(N)CC1(N)CCO1**

| product | barrier (kJ/mol) | reaction energy (kJ/mol) |
|---|---|---|
| C=C(N)CN(C)N.C=O | 169 | 48 |
| C=C.CN(N)CC(N)=O | 220 | -41 |
| CN(N)CC(=N)CCO | 228 | -46 |
| CCOC(=N)CN(C)N | 380 | -61 |

---

**ClC12C=C1C2.NC(=S)CCl**

| product | barrier (kJ/mol) | reaction energy (kJ/mol) |
|---|---|---|
| N/C(=C\Cl)S[C@H]1[C@@H]2C[C@@]21Cl | 72 | -127 |

---

**CC(N)=C=C=CCl**

| product | barrier (kJ/mol) | reaction energy (kJ/mol) |
|---|---|---|
| CC(=N)C#CCCl | 199 | -35 |
| CC(=N)C=C=CCl | 207 | -42 |
| C=C(N)C#CCCl | 234 | -21 |
| CC([NH3+])=C=C=[C-]Cl | 287 | 247 |

---

**CC(=O)[C@]1(C=O)N[C@@H]1C**

| product | barrier (kJ/mol) | reaction energy (kJ/mol) |
|---|---|---|
| C/C=[NH+]/C(=C/[O-])C(C)=O | 123 | -5 |
| C[C@H]1N2[C@@](C)(O)[C@]12C=O | 242 | 137 |
| CC(=O)[C@]12[C@@H](C)N1[C@H]2O | 303 | 100 |
| C=C=O.C[C@H]1N[C@@H]1C=O | 367 | 126 |
| C.CC(=O)C1(C=O)C=N1 | 381 | 133 |

---

**C=C(CBS)[C@H](SC)[C@H](N)F**

| product | barrier (kJ/mol) | reaction energy (kJ/mol) |
|---|---|---|
| C=C(CBS)C(C=N)SC.F | 182 | 74 |
| C=C([CH-][SH+]C)CBS.N=CF | 346 | 293 |

---

**[NH2+]=C(O)C1C=CCCC1**

| product | barrier (kJ/mol) | reaction energy (kJ/mol) |
|---|---|---|
| [NH2+]=C(O)C1=CCCCC1 | 219 | -28 |